Loss of hydrogen, calculated barrier and reaction energy (gas phase, electronic energies; products apart; closed-shell steps only; ±0.5 kcal/mol)

barrier, reaction energy in kcal/mol
CCN/C(P)=C/O → CCNC(=P)C=O.[H][H]: 49, 11
CC(C)=C(S)CP → C=C(C)C(=S)CP.[H][H]: 55, 30
CC=C(CO)CO → C=C/C(=C/O)CO.[H][H]: 66, 27
CC/C(=N/CO)C(C)C → CC/C(=N/C=O)C(C)C.[H][H]: 89, 16
CCC(C)(C)C → C=CC(C)(C)C.[H][H]: 125, 37
CCC(C)(C)N → C=CC(C)(C)N.[H][H]: 126, 37